Calculated reactions, lowest barriers found (gas phase, no zero-point energy; relative to separate molecules; products apart, ions in contact; closed-shell steps only; machine-learned potential)

CC1=COSC1
  CC1(C=O)CS1   barrier 36.2 ± 2.0 kcal/mol, ΔE -12.1 ± 0.4 kcal/mol

---

C/N=C(\F)[Si](N)(O)O[SiH3]
  N[Si](O)(F)O[SiH3].[C-]#[N+]C   barrier 19.5 ± 0.6 kcal/mol, ΔE -21.4 ± 0.6 kcal/mol

---

C=C(Br)/N=C\C(C)=C=N
  CC1=CN=C(Br)CC1=N   barrier 22.6 ± 0.6 kcal/mol, ΔE -36.4 ± 0.6 kcal/mol
  CC1=CN=C(Br)C1.[C-]#[NH+]   barrier 49.9 ± 2.1 kcal/mol, ΔE -3.4 ± 0.6 kcal/mol

---

CC[C@@H](CO)O[C@H](C)O
  CC=O.CCC(O)CO   barrier 45.2 ± 0.4 kcal/mol, ΔE 15.1 ± 0.4 kcal/mol
  C=COC(CC)CO.O   barrier 69.2 ± 0.4 kcal/mol, ΔE 21.8 ± 0.4 kcal/mol
  C/C=C/CO.CC(O)O   barrier 69.9 ± 0.4 kcal/mol, ΔE 18.5 ± 0.4 kcal/mol
  C=CO.CCC(O)CO   barrier 71.1 ± 0.4 kcal/mol, ΔE 24.4 ± 0.4 kcal/mol
  C=O.CCCOC(C)O   barrier 101.3 ± 0.4 kcal/mol, ΔE 23.2 ± 0.4 kcal/mol

---

C=NOC#COC1=CN1
  C#N.O=C=COC1=CN1   barrier 8.0 ± 0.7 kcal/mol, ΔE -63.4 ± 0.6 kcal/mol
  C#CNC(=C=O)ON=C   barrier 16.6 ± 0.6 kcal/mol, ΔE -79.9 ± 0.7 kcal/mol

---

B[C@@H]1CC[C@H]1C(Cl)Cl
  ClBCCC/C=C\Cl   barrier 22.7 ± 0.6 kcal/mol, ΔE -44.5 ± 0.6 kcal/mol
  ClC(Cl)C1CBCC1   barrier 28.4 ± 0.6 kcal/mol, ΔE -30.6 ± 0.6 kcal/mol
  B[C@@H]1CC[C@@H](Cl)[C@H]1Cl   barrier 56.2 ± 0.6 kcal/mol, ΔE -21.0 ± 0.6 kcal/mol
  BC1CC/C1=C\Cl.Cl   barrier 59.8 ± 0.6 kcal/mol, ΔE 14.1 ± 0.6 kcal/mol

---

CCC1=C(NO)C1
  CCC1C/C1=[NH+]/[O-]   barrier 40.7 ± 0.5 kcal/mol, ΔE -9.4 ± 0.5 kcal/mol
  CCC1(O)CC1=N   barrier 45.8 ± 2.1 kcal/mol, ΔE -47.8 ± 0.5 kcal/mol
  C/C=C1\CC1=N.O   barrier 47.0 ± 2.1 kcal/mol, ΔE -28.4 ± 0.5 kcal/mol
  CCC(C)=C=NO   barrier 69.0 ± 0.5 kcal/mol, ΔE -29.8 ± 0.5 kcal/mol

---

O=C1C2=CCC=C1OC2
  C=C1C(=O)C(=O)[C@@H]2C[C@H]12   barrier 2.5 ± 0.4 kcal/mol, ΔE -82.6 ± 0.4 kcal/mol
  O=C1[C@@]23CC=C[C@]12OC3   barrier 46.2 ± 0.5 kcal/mol, ΔE -27.2 ± 0.4 kcal/mol
  O=C1[C@@]23C=CC[C@]12OC3   barrier 47.7 ± 0.4 kcal/mol, ΔE -26.6 ± 0.4 kcal/mol
  O=C1C#CCC=C1CO   barrier 72.0 ± 0.4 kcal/mol, ΔE -36.2 ± 0.4 kcal/mol

---

CCOC(N)O.NN1CCC1F
  CCC(F)[N-]N.CCOC(=[NH2+])O   barrier 53.0 ± 2.2 kcal/mol, ΔE 30.4 ± 2.2 kcal/mol

---

CCN(C)C(O)C=O
  CCNC.O=CC=O   barrier 39.5 ± 0.6 kcal/mol, ΔE 21.2 ± 0.6 kcal/mol
  CCN(C)[C@@H]1O[C@H]1O   barrier 57.9 ± 0.6 kcal/mol, ΔE 18.0 ± 0.6 kcal/mol
  CCN(C)C=O.[C-]#[O+].[H][H]   barrier 60.9 ± 0.6 kcal/mol, ΔE 9.4 ± 0.6 kcal/mol
  C/C=N/C.O/C=C\O   barrier 62.3 ± 0.6 kcal/mol, ΔE 22.9 ± 0.6 kcal/mol
  C=C.CNC(O)C=O   barrier 72.8 ± 0.6 kcal/mol, ΔE 21.5 ± 0.6 kcal/mol

---

CCCN=C=N.NSC12CP1C2
  CCC/N=C(/N)NSC12CP1C2   barrier 34.0 ± 0.8 kcal/mol, ΔE -24.3 ± 0.8 kcal/mol

---

O=C=C1OCSC12CO2
  O=C1OCC2=C1OCS2   barrier 20.7 ± 0.6 kcal/mol, ΔE -51.2 ± 0.6 kcal/mol
  O=CC1=C(C=O)SCO1   barrier 31.5 ± 0.7 kcal/mol, ΔE -39.0 ± 0.6 kcal/mol
  O=C=C1OCSCC1=O   barrier 43.8 ± 0.7 kcal/mol, ΔE -32.4 ± 0.6 kcal/mol
  O=C/C(OC=S)=C1/CO1   barrier 59.4 ± 0.7 kcal/mol, ΔE 3.7 ± 0.6 kcal/mol